Computed reactions and barriers (gas phase, no zero-point energy; reactants and products apart; closed-shell steps only)

C/[CH:2]=[CH:1]\O.[OH2:3] → C[CH2:2][CH:1](O)[OH:3] (addition): broken O3–H4; formed C1–O3, C2–H4; barrier 220 ± 1 kJ/mol, ΔE = -79 ± 1 kJ/mol

C/[CH:2]=[CH:1]\O.[OH2:3] → C[CH:2]([CH2:1]O)[OH:3] (addition): broken O3–H4; formed C1–H4, C2–O3; barrier 265 ± 1 kJ/mol, ΔE = -49 ± 1 kJ/mol

C/[CH:1]=[CH:2]/C.[OH2:3] → C[CH2:1][CH:2](C)[OH:3] (addition): broken O3–H4; formed C1–H4, C2–O3; barrier 244 ± 1 kJ/mol, ΔE = -54 ± 1 kJ/mol

C[CH:2]=[CH2:1].[OH2:3] → C[CH:2]([CH3:1])[OH:3] (addition): broken O3–H4; formed C1–H4, C2–O3; barrier 231 ± 1 kJ/mol, ΔE = -63 ± 1 kJ/mol

C[CH:2]=[CH2:1].[OH2:3] → C[CH2:2][CH2:1][OH:3] (addition): broken O3–H4; formed C1–O3, C2–H4; barrier 255 ± 1 kJ/mol, ΔE = -47 ± 1 kJ/mol

C=[CH:1]C.[OH2:2] → C=[C:1](C)[OH:2].[H:3][H:4] (exchange): broken C1–H3, O2–H4; formed C1–O2, H3–H4; barrier 421 ± 1 kJ/mol, ΔE = 68 ± 1 kJ/mol

CC=[CH2:1].[OH2:2] → C/C=[CH:1]\[OH:2].[H:3][H:4] (exchange): broken C1–H3, O2–H4; formed C1–O2, H3–H4; barrier 442 ± 1 kJ/mol, ΔE = 86 ± 1 kJ/mol

C=[CH:1][CH3:2].[OH2:3] → C=[CH:1][OH:3].[CH4:2] (exchange): broken C1–C2, O3–H4; formed C1–O3, C2–H4; barrier 445 ± 1 kJ/mol, ΔE = 23 ± 1 kJ/mol

CC(=O)C/C=C/[CH:1]=C/[CH:2]1[CH2:3][O:4]1 → CC(=O)C/C=C/[CH2:1]/C=[CH:2]\[CH:3]=[O:4] (rearrangement): broken C2–O4, C3–H5; formed C1–H5; barrier 219 ± 9 kJ/mol, ΔE = -72 ± 2 kJ/mol